Calculated reactions, lowest barriers found (gas phase, no zero-point energy; products apart, ions in contact; closed-shell steps only; from a machine-learned potential)

Reactions of C/C=C(NC)/C(C)=C/F
→ CNC1=C(C)[C@@H](F)[C@@H]1C: activation energy 30.7 ± 0.6 kcal/mol   energy change -2.1 ± 0.6 kcal/mol
→ C=[NH+][C-](CC)/C(C)=C/F: activation energy 51.9 ± 0.7 kcal/mol   energy change +21.6 ± 0.6 kcal/mol

Reactions of CCN(OBr)C1OCCCO1
→ Br.C/C=[N+](\[O-])C1OCCCO1: activation energy 10.8 ± 0.8 kcal/mol   energy change -11.0 ± 0.8 kcal/mol
→ CC[N+]([O-])(Br)C1OCCCO1: activation energy 17.7 ± 2.1 kcal/mol   energy change -3.6 ± 0.8 kcal/mol
→ CCN=C1OCCCO1.OBr: activation energy 59.6 ± 0.8 kcal/mol   energy change -15.9 ± 0.8 kcal/mol
→ C1=[O+]CCCO1.CCN=O.[Br-]: activation energy 71.4 ± 2.2 kcal/mol   energy change +70.0 ± 2.1 kcal/mol
→ C=NC1OCCCO1.COBr: activation energy 86.1 ± 0.9 kcal/mol   energy change +0.9 ± 0.8 kcal/mol
→ CN(COBr)C1OCCCO1: activation energy 88.3 ± 0.8 kcal/mol   energy change -22.1 ± 0.8 kcal/mol

Reactions of CCC[C@@]1(C=O)C[C@@H]1OC
→ CCCC(=C=O)C(C)OC: activation energy 55.7 ± 0.5 kcal/mol   energy change -5.8 ± 0.4 kcal/mol

Reactions of O=c1ccoc(-c2ccncc2)c1
→ C#Cc1ccncc1.O=C=CC=O: activation energy 79.7 ± 0.9 kcal/mol   energy change +57.6 ± 0.9 kcal/mol